Calculated relative energies of isomers, kcal/mol (gas phase, no zero-point energy; best shapes found; from a machine-learned potential, ±0.7 kcal/mol)

C=C([SiH2]C)C(=O)C(Br)CCl ≈ C=C([SiH2]C)C(=O)C(C)(Cl)Br < C=C=C(O[SiH2]C)C(C)(Cl)Br < C/[SiH]=C(/C)C(=O)C(C)(Cl)Br < C[SiH2]C1=C(C(C)(Cl)Br)OC1
0.0, 0.0, 2.0, 13.9, 21.1